Computed reactions and their energies (gas phase, no zero-point energy; reactants and products apart; closed-shell steps only; machine-learned potential, ±0.6 kcal/mol)

CBC(P)(OC)OC
  C[BH2-]P/C(OC)=[O+]\C   ΔE = 12 kcal/mol
  CBC(=P)OC.CO   ΔE = 13 kcal/mol
  CBC(OC)=[PH2]OC   ΔE = 0 kcal/mol

C1OC[C@@H]2O[C@@H]2O1
  O=C1COCOC1   ΔE = -17 kcal/mol
  C=COC=O.C=O   ΔE = 2 kcal/mol
  O=CC1COCO1   ΔE = -13 kcal/mol
  C=O.O=CCC=O   ΔE = 1 kcal/mol
  O=C1CCOCO1   ΔE = -35 kcal/mol

CC/N=C(\F)C(C)F
  CCN=C=C(C)F.F   ΔE = 34 kcal/mol
  C=C/C(F)=N/CC.F   ΔE = 11 kcal/mol
  CCN/C(F)=C(\C)F   ΔE = 14 kcal/mol
  C=C.CC(F)C(=N)F   ΔE = 21 kcal/mol
  CC(F)C#N.CCF   ΔE = 12 kcal/mol
  C/C=C(F)/N=C/C.F   ΔE = 12 kcal/mol
  C/C=N\C(F)=C\C.F   ΔE = 17 kcal/mol
  CC(F)F.[C-]#[N+]CC   ΔE = 20 kcal/mol

CC[C@@H]1OC(=O)[C@H]1NC
  CC/C=C/NC.O=C=O   ΔE = -15 kcal/mol
  CC[C@@H]1O[C@H]1NC.[C-]#[O+]   ΔE = 24 kcal/mol
  CCC(O)C(=C=O)NC   ΔE = 22 kcal/mol
  CCC1OC(O)=C1NC   ΔE = 33 kcal/mol

C[C@@H]1C=C2CCO[C@H]21
  C/C=C/C1=COCC1   ΔE = -27 kcal/mol
  CC1C=C(CC=O)C1   ΔE = -15 kcal/mol

COC(C=N)NC(C)=N
  CO[C@@H]1NC(C)=N[C@H]1N   ΔE = -11 kcal/mol
  COC(C=N)/N=C(\C)N   ΔE = 3 kcal/mol
  C.COC(C=N)N=C=N   ΔE = 25 kcal/mol
  C.COC(C=N)NC#N   ΔE = 19 kcal/mol

C/C(=C\N)[C@@H](S)[C@H](C)O
  C[C@H](O)[C@H]([S-])[C@@H](C)C=[NH2+]   ΔE = 35 kcal/mol
  C/C(=C\S)CN.CC=O   ΔE = 18 kcal/mol
  C[C@H](O)[C@@H]1S[C@]1(C)CN   ΔE = -2 kcal/mol
  C[C@H](O)[C@H](S)[C@@H](C)C=N   ΔE = 1 kcal/mol

BrCC1C=NO1.C1=COCNN1
  BrC[C@@H]1CN([C@H]2C=NNCO2)O1   ΔE = -21 kcal/mol
  BrCCO/N=C\N1COC=CN1   ΔE = -27 kcal/mol